Addition, calculated reaction energy and barrier (gas phase, no zero-point energy; relative to separate molecules; closed-shell steps only; ±4 kJ/mol)

(reaction energy, barrier; kJ/mol)
- C=C=C(N)C#N.O=CC(=O)CCl → C#CC(N)(C#N)OCC(=O)CCl: -14, 141
- OC(Br)=C=S.OC1C=CCN1 → O=C(Br)C(=S)[C@H]1CN[C@@H](O)C1: -224, 69
- CC#CSCC.NC(N)=C=O → C/C=C(\SCC)C(=O)C(=N)N: -262, 108
- O=C1CCBO1.P[C@H]1C[C@]12CO2 → B1CC[C@H](OP[C@H]2C[C@]23CO3)O1: -51, 265
- C1=CNCCC1.CC1C(N)=C1P → C[C@H]1C(N)=C1P[C@H]1CCCNC1: -91, 292
- CC(C)=CCF.CCC([SiH3])=S → CCC(=S)[SiH2]C(CF)C(C)C: -121, 188
- C=C=C1C=CN1.NC(=S)SCCl → C#C[C@]1([C@@](N)(S)SCCl)C=CN1: -3, 178
- CC1=C(Cl)NN1.OC1NNC1=S → CC1=C(Cl)NN1[C@]1(S)NN[C@@H]1O: -51, 208
- C=C1CCNN1.CP/C=C(\C)O → CPCC(C)(O)CC1=NNCC1: -146, 135
- CSC(N)C#N.O=c1cncno1 → CS[C@H](C#N)N[C@@H]1NC=NOC1=O: -78, 135
- FC1=NCNO1.O=C=C(S)NO → ON/C(S)=C/OC1(F)N=CNO1: -100, 152
- C/C(Br)=C(\N)F.O=c1[nH]c(F)co1 → C[C@](Br)(C(=N)F)[C@]1(F)COC(=O)N1: -187, 128
- CC1=COSC1.N=C1CC1=S → CC1=CSO[C@H]1S[C@H]1CC1=N: -143, 59
- C/C(CN)=N/O.O=C1CCPC1 → C/C(=C/N)N(O)C1(O)CCPC1: -3, 179
- CN(CF)SN.OC/C=C/CS → CN(SN)[C@H](F)[C@@H](CO)CCS: -94, 396